Lowest calculated barriers found (gas phase, no zero-point energy; reactants and products apart; machine-learned potential)

**O=C=C1CPC1=O**

| product | reaction energy (kcal/mol) | barrier (kcal/mol) | kind |
|---|---|---|---|
| O=C1OC2=C1CP2 | 45.4 ± 0.5 | 45.7 ± 0.5 | ring closure (ring of 4) |
| O=C=CCP=C=O | 1.1 ± 0.5 | 56.4 ± 0.5 |  |
| O=C=C1CP=C1O | 8.7 ± 0.5 | 68.3 ± 0.5 | [1,3] hydrogen shift |
| O=C=C(C=O)C=P | 4.9 ± 0.5 | 68.8 ± 0.5 |  |

---

**C=C(O)/C(=C/N(N)OC)CC**

| product | reaction energy (kcal/mol) | barrier (kcal/mol) | kind |
|---|---|---|---|
| C=C(O)C(/C=N/N)CC.C=O | -23.7 ± 0.8 | 22.4 ± 0.8 | loss of formaldehyde |

---

**BN=C=C(N=C)[C@@H]1C[C@H]1O**

| product | reaction energy (kcal/mol) | barrier (kcal/mol) | kind |
|---|---|---|---|
| BNC#C[C@@H]1C[C@H]1O.C#N | 10.6 ± 0.7 | 48.6 ± 0.7 | loss of hydrogen cyanide |
| B/N=C\C(=C/C(=C)O)N=C | -19.5 ± 0.7 | 53.4 ± 0.7 |  |
| BNC1=C(N=C)C1CC=O | 0.2 ± 0.7 | 57.2 ± 0.7 |  |
| BN=C=C(C/C=C/O)N=C | -8.2 ± 0.7 | 63.9 ± 2.1 |  |
| BN=C=C(N=C)C1=CC1.O | 32.8 ± 0.7 | 83.1 ± 0.7 | loss of water |

---

**C[SiH2]C(N)/C=N\C#N**

| product | reaction energy (kcal/mol) | barrier (kcal/mol) | kind |
|---|---|---|---|
| C[SiH2]N=C=N/C=C/N | -16.6 ± 0.6 | 36.0 ± 0.6 | [1,5] shift of a group |
| C[SiH2]N=C=N/C=C\N | -20.1 ± 0.6 | 40.6 ± 0.6 | [1,5] shift of a group |
| C[SiH2][C@@H]1N[C@@H]1N=C=N | 18.4 ± 0.6 | 53.1 ± 0.6 |  |
| C[SiH2]/C(N)=C\N=C=N | 1.6 ± 0.6 | 54.4 ± 0.6 | [1,5] hydrogen shift |
| C=[SiH2].N#CN/C=C/N | 54.4 ± 0.6 | 56.9 ± 0.6 |  |
| C[SiH2]C1C=NC(=N)N1 | -15.5 ± 0.6 | 61.8 ± 0.6 |  |
| C[Si@@H]1N=CN=C[C@@H]1N | -17.7 ± 0.6 | 65.5 ± 0.6 |  |

---

**CC#CC1CN1.[CH2-][S+](C)C**

| product | reaction energy (kcal/mol) | barrier (kcal/mol) | kind |
|---|---|---|---|
| C/C(=[C-]/C1CN1)C[S+](C)C | 3.8 ± 0.7 | 19.9 ± 0.7 | addition |
| C/[C-]=C(\C[S+](C)C)C1CN1 | 2.4 ± 0.7 | 22.8 ± 0.7 | addition |

---

**N#COC1C=C(O)O1**

| product | reaction energy (kcal/mol) | barrier (kcal/mol) | kind |
|---|---|---|---|
| N#CO/C=C/C(=O)O | -36.4 ± 0.6 | 15.9 ± 0.6 | ring opening |
| O=C=NC1(O)C=CO1 | -22.3 ± 0.6 | 26.5 ± 0.6 | [3,3] sigmatropic shift |
| N#CC(C=O)C(=O)O | -54.4 ± 0.6 | 37.5 ± 0.6 |  |
| O=C=N[C@@H]1[C@@H]2O[C@]12O | 15.8 ± 0.6 | 51.7 ± 0.6 |  |